Calculated reactions and barriers (gas phase, electronic energies; products apart; closed-shell steps only; from a machine-learned potential, ±4 kJ/mol)

NC(=O)[C@H]1CCC[C@H:1]1[O:2][N+:3](=O)[O-:4]>>NC(=O)C1CCC[C:1]1=[O:2].O=[N:3][OH:4]
broken C1-H5, O2-N3; formed O4-H5
ΔE -109 kJ/mol; barrier 177 kJ/mol

N[C:3]([C@H]1CCC[C@H]1P(O)(=[O:1])[OH:2])=[O:4]>>N[C:3]1([OH:4])C2CCCC2P(O)(=[O:2])[O:1]1
broken O2-H5; formed O1-C3, O4-H5
ΔE 57 kJ/mol; barrier 103 kJ/mol

O=C([C@H]1CCC[C@H]1[P:1](=O)(O)[OH:2])[NH2:3]>>O=C1C2CCCC2[P:1](=O)(O)[NH:3]1.[OH2:2]
broken P1-O2, N3-H4; formed P1-N3, O2-H4
ΔE 74 kJ/mol; barrier 299 kJ/mol

NC(=O)[C@H]1CCC[C@H:1]1[P:2](=O)(O)[OH:3]>>NC(=O)C1CCC[CH2:1]1.O=[P:2](O)=[O:3]
broken C1-P2, O3-H4; formed C1-H4
ΔE 197 kJ/mol; barrier 315 kJ/mol

NC(=O)[C@@H]1[C@H]([P:2](O)(O)=[O:3])CC[CH2:1]1>>NC(=O)C1C2CC[CH:1]1[P:2]2(O)(O)[OH:3]
broken C1-H4; formed C1-P2, O3-H4
ΔE 220 kJ/mol; barrier 323 kJ/mol

O=P(O)(O)[C@@H]1CCC[C@@H:1]1[C:2](=O)[NH2:3]>>O=P(O)(O)C1CCC[CH2:1]1.O=[C:2]=[NH:3]
broken C1-C2, N3-H4; formed C1-H4
ΔE 86 kJ/mol; barrier 377 kJ/mol